Calculated start, saddle point and product (gas phase, electronic energies; ±0.06 eV)

C=C(Br)ON(C)C(=C)Cl → C=C(Cl)N(C)CC(=O)Br ([1,3] shift of a group)

Start (Å)
C 2.248 1.591 0.957
C 1.257 1.304 0.121
Br 1.347 1.721 -1.725
O 0.080 0.799 0.562
N -0.212 -0.449 -0.137
C 0.147 -1.518 0.785
C -1.583 -0.401 -0.470
C -1.988 -0.466 -1.732
Cl -2.725 -0.278 0.845
H 2.143 1.328 1.998
H 3.133 2.101 0.614
H -0.105 -2.461 0.303
H -0.377 -1.434 1.738
H 1.221 -1.476 0.945
H -3.037 -0.468 -1.982
H -1.243 -0.514 -2.510

Saddle point (Å), 0.61 eV above the start
C 2.286 1.310 0.900
C 1.353 1.275 -0.102
Br 2.001 1.405 -1.921
O 0.115 1.157 0.071
N -0.386 -0.735 -0.367
C 0.269 -1.382 0.732
C -1.722 -0.568 -0.351
C -2.374 -0.200 -1.478
Cl -2.655 -0.779 1.122
H 1.934 1.225 1.918
H 3.327 1.492 0.694
H 0.283 -2.451 0.510
H -0.203 -1.214 1.699
H 1.311 -1.052 0.751
H -3.440 -0.044 -1.486
H -1.791 -0.056 -2.375

Product (Å), -2.32 eV from the start
C 0.632 0.981 0.536
C 0.095 2.045 -0.401
Br 0.823 1.906 -2.211
O -0.654 2.913 -0.117
N 0.389 -0.352 0.023
C 1.197 -1.362 0.700
C -0.977 -0.672 -0.031
C -1.654 -0.849 -1.159
Cl -1.813 -0.815 1.519
H 0.172 1.159 1.514
H 1.709 1.130 0.609
H 1.001 -2.329 0.243
H 0.978 -1.426 1.771
H 2.247 -1.115 0.563
H -2.706 -1.083 -1.145
H -1.133 -0.750 -2.098

Changing bonds at start, saddle and product (Å; atoms numbered as listed): O4–N5 1.46, 2.01, 3.43; C1–N5 3.38, 3.60, 1.45